Calculated reaction energies (gas phase, no zero-point energy; relative to separate molecules; products in contact; machine-learned potential)

reactant: O[C@@:2]1(C#[CH:1])C[C@@H:3]1[OH:4]
product: O[C:2](=C=[CH2:1])C[CH:3]=[O:4]
bonds: broken C2-C3, O4-H5; formed C1-H5
reaction energy: -21.1 ± 0.3 kcal/mol

reactant: O[C@@H]1[C@:2](O)(C#[CH:1])[CH2:3]1
product: OC1[C:2](O)=C=[CH:1][CH2:3]1
bonds: broken C2-C3; formed C1-C3
reaction energy: +6.8 ± 0.3 kcal/mol

reactant: C#C[C@]1(O)[CH2:1][C@@H:2]1[OH:3]
product: C#CC(O)([CH3:1])[CH:2]=[O:3]
bonds: broken C1-C2, O3-H4; formed C1-H4
reaction energy: -20.5 ± 0.3 kcal/mol

reactant: C#C[C@@:1]1([OH:2])[C@@H](O)[CH2:3]1
product: C#C[C:1](C(O)[CH3:3])=[O:2]
bonds: broken C1-C3, O2-H4; formed C3-H4
reaction energy: -24.0 ± 0.3 kcal/mol

reactant: C/C(C[NH2:1])=N/[OH:2].CS[C:3](=N)[Br:4]
product: CS[C:3](=N)[O:2]/N=C(/C)C[NH3+:1].[Br-:4]
bonds: broken O2-H5, C3-Br4; formed N1-H5, O2-C3
reaction energy: -11.0 ± 0.8 kcal/mol

reactant: OC/C=C1/N[CH2:1][S:2]1
product: OC/C=C(/[NH+]=[CH2:1])[S-:2]
bonds: broken C1-S2
reaction energy: +9.8 ± 0.5 kcal/mol

reactant: C([OH:1])/[CH:2]=C1/NC[S:3]1
product: C1[O:1][S+:3]2CN[C-]2[CH2:2]1
bonds: broken O1-H4; formed O1-S3, C2-H4
reaction energy: +27.7 ± 0.5 kcal/mol